Isomers by computed energy, kcal/mol (electronic energies, gas phase; best shapes found; ±0.6 kcal/mol)

| isomer | energy |
|---|---|
| C=C/C(C)=N\CSC | 0.0 |
| C=CC(=C)NCSC | 0.9 |
| CSC/N=C1\CC1C | 19.6 |

| isomer | energy |
|---|---|
| N=C(/C=C/O)N=C=S | 0.0 |
| OC1C=NC=NC1=S | 8.8 |
| [C-]#[N+]C(=S)C(O)C=N | 34.2 |
| O[C@@H]1C(=S)N=C2N[C@H]21 | 65.4 |